Lowest calculated barriers found (gas phase, electronic energies; products apart; closed-shell steps only; from a machine-learned potential, ±3 kJ/mol)

product, barrier, reaction energy (kJ/mol)

From C[C@H](CO)[C@H]1COCN1
C=N[C@H](CO)[C@H](C)CO	275	+28
C=O.CCC1COCN1	390	+80